Computed reactions and their energies (gas phase, no zero-point energy; products apart; closed-shell steps only; machine-learned potential, ±0.6 kcal/mol)

reactant: CPC(/C(=N\[CH3:1])SC)=[O:2]
product: CP/C(=C(/N=[CH2:1])SC)[OH:2]
bonds: broken C1–H3; formed O2–H3
reaction energy: 3.8 kcal/mol

reactant: C/N=C(/SC)C(=[O:1])[PH:2]C
product: C/N=C(SC)\C([OH:1])=[P:2]/C
bonds: broken P2–H3; formed O1–H3
reaction energy: 5.9 kcal/mol

reactant: CS/[C:2](=N/[CH3:1])[C:3](=O)[PH:4]C
product: CS[C:2](N=[CH2:1])([CH:3]=O)[PH:4]C
bonds: broken C1–H5, C3–P4; formed C2–P4, C3–H5
reaction energy: 6.7 kcal/mol

reactant: C/N=C(/SC)[C:1](=[O:2])[PH:3]C
product: C/N=C(/SC)[CH:1]1[O:2][P:3]1C
bonds: broken P3–H4; formed C1–H4, O2–P3
reaction energy: 1.3 kcal/mol

reactant: C/N=C(/SC)C(=[O:1])[PH:2]C
product: C/N=C(SC)\C([OH:1])=[P:2]\C
bonds: broken P2–H3; formed O1–H3
reaction energy: 5.2 kcal/mol

reactant: C[CH2:1]/C=C(/CN)[CH2:2][OH:3]
product: C/[CH:1]=C/C(CN)=[CH2:2].[OH2:3]
bonds: broken C1–H4, C2–O3; formed O3–H4
reaction energy: 5.5 kcal/mol

reactant: C[CH2:1]/C=C(/CN)[CH2:2][OH:3]
product: C/[CH:1]=C\C(CN)=[CH2:2].[OH2:3]
bonds: broken C1–H4, C2–O3; formed O3–H4
reaction energy: 10.0 kcal/mol

reactant: C[CH2:1]/C=C(\CO)[CH2:2][NH2:3]
product: C/[CH:1]=C/C(CO)=[CH2:2].[NH3:3]
bonds: broken C1–H4, C2–N3; formed N3–H4
reaction energy: 8.7 kcal/mol

reactant: CC/[CH:1]=[C:2](\CO)C[NH2:3]
product: CC[CH2:1][C:2]1(CO)C[NH:3]1
bonds: broken N3–H4; formed C1–H4, C2–N3
reaction energy: 8.2 kcal/mol

reactant: CC/C=[C:1](/CN)[CH2:2][OH:3]
product: CC/C=[CH:1]/CN.[CH2:2]=[O:3]
bonds: broken C1–C2, O3–H4; formed C1–H4
reaction energy: 18.7 kcal/mol